Isomers by computed energy, eV (gas phase, no zero-point energy; best shapes found; from a machine-learned potential, ±0.02 eV)

| isomer | energy |
|---|---|
| O=C1CC(F)C(=O)O1 | 0.00 |
| O=C1OC(O)=CC1F | 0.85 |
| O=C=CC(F)C(=O)O | 0.94 |
| O=C1CC(F)=C(O)O1 | 1.04 |
| O=C1C[C@H]2O[C@@]2(F)O1 | 1.17 |
| O=C=C(F)CC(=O)O | 1.45 |